Computed activation energies (electronic energies, gas phase; from a machine-learned potential)

CN1NC=C[C@@H]2C[C@@]21Cl

| product | barrier (eV) |
|---|---|
| C/N=C(\Cl)C/C=C\C=N | 1.21 ± 0.03 |
| CN1N=CC=CC1(C)Cl | 2.09 ± 0.03 |
| CN1NCC=CC=C1Cl | 2.16 ± 0.03 |
| CC1C=CCC(Cl)=NN1 | 2.33 ± 0.09 |
| CN1N=CC=CCC1Cl | 2.33 ± 0.03 |